Computed reactant, transition state and product (gas phase, electronic energies; from a machine-learned potential, ±0.6 kcal/mol)

N[C@H]1C(=O)NN2C[C@]12O → NC1C(=O)CNNC1=O

Reactant (Å):
N 1.42 -0.42 1.58
C 0.89 -0.29 0.24
C -0.00 -1.46 -0.18
O 0.26 -2.64 -0.06
N -1.15 -0.94 -0.71
N -1.33 0.44 -0.44
C -0.44 1.27 -1.30
C -0.03 0.91 0.07
O -0.04 1.79 1.12
H 0.71 -0.16 2.26
H 1.66 -1.39 1.73
H 1.73 -0.23 -0.47
H -2.00 -1.49 -0.77
H 0.02 0.77 -2.14
H -0.82 2.27 -1.49
H -0.89 2.24 1.12

Transition state (Å), 44.6 kcal/mol above it:
N -1.97 -0.20 -1.01
C -0.77 -0.61 -0.32
C 0.51 -0.56 -1.21
O 0.59 -1.02 -2.32
N 1.53 0.03 -0.50
N 1.18 0.77 0.62
C 0.63 -0.06 1.75
C -0.46 0.30 0.84
O -0.97 1.52 0.92
H -1.91 -0.49 -1.98
H -2.04 0.81 -0.97
H -0.86 -1.64 0.02
H 2.43 0.21 -0.93
H 0.67 0.46 2.70
H 1.00 -1.08 1.75
H 0.27 1.71 0.65

Product (Å), at -20.0 kcal/mol:
N -2.03 -0.39 -1.06
C -0.81 -0.56 -0.32
C 0.46 -0.42 -1.18
O 0.46 -0.71 -2.35
N 1.60 -0.10 -0.49
N 1.62 0.67 0.70
C 0.59 0.21 1.63
C -0.74 0.31 0.91
O -1.61 1.10 1.21
H -1.85 -0.51 -2.05
H -2.41 0.53 -0.89
H -0.73 -1.59 0.05
H 2.46 -0.08 -1.02
H 0.59 0.87 2.50
H 0.82 -0.81 1.92
H 1.41 1.64 0.44

Changing bonds at start, saddle and product (Å; atoms numbered as listed): N6–C8 1.47, 1.72, 2.40; O9–H16 0.96, 1.29, 3.16; N6–H16 2.42, 1.30, 1.02